O=C/C=C\Cl with 10 partners: lowest calculated barriers found (gas phase, electronic energies; relative to separate molecules; machine-learned potential)

- dimethylborane → CB(C)C(C=O)CCl (barrier 39 ± 2 kJ/mol, reaction energy -146 ± 2 kJ/mol)
- ozone → O=C[C@H]1OOO[C@H]1Cl (barrier 40 ± 4 kJ/mol, reaction energy -203 ± 5 kJ/mol)
- cyclopentadiene → O=C[C@H]1[C@@H](Cl)[C@@H]2C=C[C@H]1C2 (barrier 71 ± 3 kJ/mol, reaction energy -118 ± 3 kJ/mol)
- hydrazine → NNC(Cl)/C=C\O (barrier 74 ± 2 kJ/mol, reaction energy -75 ± 2 kJ/mol)
- methanethiol → CSC(Cl)/C=C\O (barrier 84 ± 2 kJ/mol, reaction energy -67 ± 2 kJ/mol)
- furan → O=C[C@H]1[C@@H](Cl)[C@H]2C=C[C@@H]1O2 (barrier 85 ± 3 kJ/mol, reaction energy -48 ± 3 kJ/mol)
- 1,3-butadiene → O=C[C@H]1CC=CC[C@H]1Cl (barrier 85 ± 3 kJ/mol, reaction energy -188 ± 3 kJ/mol)
- dimethylamine → CN(C)C(O)/C=C\Cl (barrier 91 ± 2 kJ/mol, reaction energy -59 ± 2 kJ/mol)
- isoprene → CC1=CC[C@H](C=O)[C@H](Cl)C1 (barrier 93 ± 3 kJ/mol, reaction energy -189 ± 3 kJ/mol)
- imidazole → Cl[C@H]1C=CO[C@@H]2NC=N[C@H]12 (barrier 117 ± 3 kJ/mol, reaction energy -57 ± 3 kJ/mol)